Calculated relative energies of isomers, kcal/mol (gas phase, no zero-point energy; best shapes found; ±0.6 kcal/mol)

C#C/C(C#CC)=C(\C)Br  0.0
C#CC(=C=C=C)C(C)Br  11.5
C#C[C@]1(C#CC)C[C@H]1Br  15.3
C#CC1=C(C(C)Br)C1=C  23.8

S=C1O[C@H]2CC[C@@H]1C2  0.0
O=C(S)C1CC=CC1  2.1
S[C@]12O[C@@H]3C[C@H]1[C@H]2C3  21.5
SC1=C2CCC(C2)O1  62.9

CC(=O)C1=CNN=CC1  0.0
CC(=O)[C@]12CN=N[C@H]1C2  19.5
CC(=O)C1=C[NH2+][N-]C=C1  36.3

COCCC(O)C(N)=O  0.0
COCCC(N)C(=O)O  3.9
COCCC1NC1(O)O  37.6

C=C(CS)c1ccc(C#N)cc1  0.0
CC(C=S)c1ccc(C#N)cc1  0.0
N#Cc1ccc([C@H]2C[C@H]2S)cc1  7.6
N#CC1=CC/C(=C\C=C\S)C=C1  24.8
N#CC1=CC/C(=C\CC=S)C=C1  29.9
N#CC1=CC/C(=C/CC=S)C=C1  31.3
N#CC1=C[C@H]2[C@@H](C=C1)[C@@H]2CC=S  35.9
N#CC12C=CC(=CC(S)C1)C=C2  63.8

CN(C(=O)P)[C@@]1(C)S[C@@H](S)S1  0.0
CN(C(=O)P)C(C)(S)SC=S  6.0
CN(C(O)=P)C(C)(S)SC=S  23.3

CCC(F)C(C)=O  0.0
C[C@]1(O)CC[C@H]1F  14.9
C[C@@]1(O)C[C@H](F)C1  15.2

CC[C@]12C[C@H](CN1)C[C@H]2O  0.0
C/C=C1\C[C@H](CN)C[C@H]1O  8.6
C/C=C(/C=O)CC(C)CN  9.0
C/C=C\CC(CN)CC=O  18.5

NC(CB(O)O)C(=O)O  0.0
NC1CB(O)OC1(O)O  8.5
OB(O)CC1NC1(O)O  37.4

Cc1cc(CS)on1  0.0
N=C1CC1C(=O)CS  16.0
CC1=C/C(=C\S)ON1  26.1
C=C1C=C(CS)ON1  30.2
CC1=CC2(CS2)ON1  30.8
C=C1CC2(CS2)ON1  37.1